Isomers, calculated energies in eV (gas phase, electronic energies; best shapes found; machine-learned potential, ±0.014 eV)

CC1(C)C=CCC1=O  0.00
COC1=CCC=C1C  0.75
COC1=C(C)C=CC1  0.96
COC1C=CC=C1C  1.19